Lowest calculated barriers found (gas phase, electronic energies; relative to separate molecules; products apart, ions in contact; closed-shell steps only)

C=C(C=N)C(=N)C=O

| product | barrier (kcal/mol) | reaction energy (kcal/mol) | kind |
|---|---|---|---|
| C=C(C=N)C1=NC1O | 56.3 ± 2.1 | 24.8 ± 0.6 |  |
| C=C(C#N)C=N.[C-]#[O+].[H][H] | 63.2 ± 0.6 | 18.6 ± 0.6 |  |
| CC1(C=N)N=C1C=O | 70.8 ± 2.1 | 24.6 ± 0.6 |  |
| C#N.C=CC(=N)C=O | 79.8 ± 0.6 | 11.3 ± 0.6 | loss of hydrogen cyanide |
| N=C=C1COCC1=N | 89.3 ± 2.1 | 8.6 ± 0.6 |  |
| C=C(C=N)/C=N/C=O | 95.8 ± 2.1 | -2.8 ± 0.6 |  |

---

CCN/C(P)=C/O

| product | barrier (kcal/mol) | reaction energy (kcal/mol) | kind |
|---|---|---|---|
| CC[NH2+]C(=P)[CH-]O | 41.2 ± 0.5 | 29.4 ± 0.5 | [1,3] hydrogen shift |
| CCNC(=P)C=O.[H][H] | 49.3 ± 0.5 | 11.3 ± 0.5 | loss of hydrogen |
| C=C.N=C(P)CO | 57.9 ± 0.5 | 17.8 ± 0.5 | loss of ethylene |
| CC/N=C(\P)CO | 60.3 ± 0.5 | -5.4 ± 0.5 | [1,3] hydrogen shift |
| CCNC(P)[C]O | 60.7 ± 0.5 | 41.7 ± 0.5 | [1,2] hydrogen shift |
| CCNC(P)C=O | 65.5 ± 0.5 | -4.2 ± 0.5 | [1,3] hydrogen shift |

---

C=C1CCNC(C)(N)C1

| product | barrier (kcal/mol) | reaction energy (kcal/mol) | kind |
|---|---|---|---|
| C=C(C)CCNC(C)=N | 51.5 ± 0.6 | 4.7 ± 0.6 |  |
| C=C(CCN)CC(C)=N | 58.7 ± 0.6 | 13.7 ± 0.6 |  |
| C=C1CCN=C(C)C1.N | 59.7 ± 0.6 | 11.1 ± 0.6 | loss of ammonia |
| C=C(C)CCNC(=C)N | 64.5 ± 0.6 | 14.2 ± 0.6 |  |
| C=C1[CH-]C[NH2+]C(C)(N)C1 | 70.6 ± 0.7 | 60.6 ± 0.7 | hydrogen shift |

---

C=N[C@H]1C(=C)[C@@H]1B(C)C

| product | barrier (kcal/mol) | reaction energy (kcal/mol) | kind |
|---|---|---|---|
| C=C=C(/C=N\C)B(C)C | 59.4 ± 0.7 | -8.4 ± 0.6 |  |
| C=C/C(=C\B(C)C)N=C | 76.1 ± 0.7 | -20.5 ± 0.6 |  |

---

CCC(C)(C)F

| product | barrier (kcal/mol) | reaction energy (kcal/mol) | kind |
|---|---|---|---|
| C=C(C)CC.F | 57.9 ± 0.4 | 18.1 ± 0.4 | loss of hydrogen fluoride |
| CC=C(C)C.F | 58.5 ± 0.4 | 17.1 ± 0.4 | loss of hydrogen fluoride |
| C=C(C)C.CF | 109.6 ± 0.4 | 31.2 ± 0.4 | loss of fluoromethane |
| C.C/C=C(\C)F | 119.8 ± 0.4 | 23.5 ± 0.4 | loss of methane |

---

CS(=O)CC(=O)[O-]

| product | barrier (kcal/mol) | reaction energy (kcal/mol) | kind |
|---|---|---|---|
| CS(=O)/C=C(/[O-])O | 47.2 ± 0.5 | 12.4 ± 0.5 | [1,3] hydrogen shift |
| COC(=O)CS[O-] | 62.2 ± 0.5 | 24.9 ± 0.5 | [1,4] shift of a group |

---

CCN(SC)C(C)(O)CC

| product | barrier (kcal/mol) | reaction energy (kcal/mol) | kind |
|---|---|---|---|
| CCC(C)=O.CCNSC | 42.8 ± 0.7 | 8.3 ± 0.7 |  |
| C.CCC(=O)N(CC)SC | 75.7 ± 0.7 | -4.2 ± 0.7 | loss of methane |
| CC.CCN(SC)C(C)=O | 76.4 ± 0.7 | -4.8 ± 0.7 | loss of ethane |

---

CP(C)C1(CCl)CC1

| product | barrier (kcal/mol) | reaction energy (kcal/mol) | kind |
|---|---|---|---|
| CP(C)C1(Cl)CCC1 | 54.2 ± 0.6 | -4.7 ± 0.6 |  |
| C=C1CC1.CP(C)Cl | 73.5 ± 0.6 | 18.3 ± 0.6 |  |
| CC/C(=C/Cl)P(C)C | 75.7 ± 2.1 | -4.6 ± 0.6 |  |
| CCC1(CCl)CP1C | 105.7 ± 0.7 | -4.1 ± 0.6 |  |

---

C=C1SC(C)S1.N=C1OCNO1

| product | barrier (kcal/mol) | reaction energy (kcal/mol) | kind |
|---|---|---|---|
| C[C@@H]1S[C@@](C)(N2COC(=N)O2)S1 | 45.2 ± 0.9 | -21.9 ± 0.8 | addition |
| C[C@@H]1S[C@]2(CNCOC(=N)O2)S1 | 50.0 ± 2.2 | -46.5 ± 0.8 |  |
| C[C@@H]1S[C@@](C)(/N=C2\OCNO2)S1 | 54.9 ± 0.8 | -12.0 ± 0.8 | addition |
| C[C@@H]1S[C@@H](CN2COC(=N)O2)S1 | 65.5 ± 0.9 | -16.8 ± 0.8 | addition |
| C[C@@H]1S[C@@]2(COCNOC2=N)S1 | 66.5 ± 0.9 | -8.2 ± 0.8 |  |
| C[C@@H]1S[C@H](CN2COC(=N)O2)S1 | 80.9 ± 0.9 | -16.9 ± 0.8 | addition |
| C[C@@H]1S[C@H](C/N=C2\OCNO2)S1 | 86.1 ± 0.8 | -11.7 ± 0.8 | addition |

---

CC1=NC(N)CCC1=N

| product | barrier (kcal/mol) | reaction energy (kcal/mol) | kind |
|---|---|---|---|
| CC(=N)C(=N)CCC=N | 56.6 ± 0.6 | 14.6 ± 0.6 |  |
| CC1=N[C@H]2CC[C@]1(N)N2 | 69.8 ± 0.6 | 0.2 ± 0.6 |  |
| C=C1N=CCCC1=N.N | 73.2 ± 0.6 | 20.0 ± 0.6 | loss of ammonia |
| C/C=N/C(N)CCC#N | 102.9 ± 0.7 | 6.2 ± 0.6 |  |
| CCC(=N)/C(C)=N\C=N | 103.3 ± 0.6 | 18.4 ± 0.6 |  |

---

NC#C/C(N)=C\O

| product | barrier (kcal/mol) | reaction energy (kcal/mol) | kind |
|---|---|---|---|
| N=C=C=C(N)CO | 65.3 ± 0.5 | -2.5 ± 0.5 | [1,5] hydrogen shift |

---

O=C([O-])CF

| product | barrier (kcal/mol) | reaction energy (kcal/mol) | kind |
|---|---|---|---|
| O=C1CO1.[F-] | 46.0 ± 0.3 | 42.0 ± 0.4 | loss of fluoride |
| [O-]/C(O)=C\F | 55.0 ± 0.3 | 31.0 ± 0.3 | [1,3] hydrogen shift |
| O=C=O.[CH2-]F | 74.8 ± 2.0 | 74.1 ± 2.0 | dissociation |
| O=CC([O-])F | 111.6 ± 2.0 | 22.4 ± 0.4 |  |